Computed activation energies (gas phase, no zero-point energy; closed-shell steps only; from a machine-learned potential)

reaction, barrier (kJ/mol)
OC1[C@@H]2C[C@@H]12 >> C=C/C=C/O  165 ± 1
OC1[C@@H]2C[C@@H]12 >> O=CC1CC1  173 ± 1
OC1[C@@H]2C[C@@H]12 >> C=C/C=C\O  244 ± 8
N[C@H]1[C@@H]2[C@H](C=O)[C@H]12 >> N/C=C/C=C/C=O  154 ± 2
N[C@H]1[C@@H]2[C@H](C=O)[C@H]12 >> N=C[C@@H]1C[C@H]1C=O  158 ± 2
N[C@H]1[C@@H]2[C@H](C=O)[C@H]12 >> N[C@@H]1[C@@H]2C=CO[C@H]12  237 ± 9
N[C@H]1[C@@H]2[C@H](C=O)[C@H]12 >> NC1C=C1/C=C\O  273 ± 2
N[C@H]1[C@@H]2[C@H](C=O)[C@H]12 >> N/C=C1/CC1C=O  274 ± 2
N[C@H]1[C@@H]2[C@H](C=O)[C@H]12 >> N[C@@H]1[C@H]2/C(=C/O)[C@@H]12  338 ± 2
O=C(O)[C@H]1[C@H]2[C@H](B(O)O)[C@@H]12 >> OB(O)C1=CC1C=C(O)O  247 ± 3
O=C(O)[C@H]1[C@H]2[C@H](B(O)O)[C@@H]12 >> OB(O)[C@@H]1[C@H]2C(=C(O)O)[C@@H]12  325 ± 3
CN(C)[C@@H]1[C@@H]2[C@@H](c3ccc(Cl)cc3)[C@@H]21 >> CN(C)/C=C\C=C\c1ccc(Cl)cc1  235 ± 4
CN(C)[C@@H]1[C@@H]2[C@@H](c3ccc(Cl)cc3)[C@@H]21 >> CN(C)C1C=C(c2ccc(Cl)cc2)C1  275 ± 4
CN(C)[C@@H]1[C@@H]2[C@@H](c3ccc(Cl)cc3)[C@@H]21 >> CN(C)CC1=CC1c1ccc(Cl)cc1  560 ± 10
CC(=O)[C@H]1[C@@H]2[C@H]1[C@H]2C(F)(F)F >> C/C(O)=C/C1C=C1C(F)(F)F  240 ± 3
N[C@H]1[C@H]2C[C@@H]12 >> N=CC1CC1  159 ± 2